Computed reactions and their energies (gas phase, no zero-point energy; relative to separate molecules; products apart, ions in contact; from a machine-learned potential)

reactant: C=[C:1]=CNCO.CC(NN)[O:2][F:3]
product: C=[C:1](/C=[NH+]\CO)[F:3].CC(NN)[O-:2]
bonds: broken O2-F3; formed C1-F3
reaction energy: -34.5 ± 2.2 kcal/mol

---

reactant: C1CC([SH:3])=[CH:4]O1.N[C:2](CO)=[CH2:1]
product: N[C@@H:2](CO)[CH2:1][C@H:4]1OCCC1=[S:3]
bonds: broken S3-H5; formed C1-C4, C2-H5
reaction energy: -22.6 ± 0.8 kcal/mol

reactant: OCC(=[CH2:1])[NH2:2].S[C:3]1=[CH:4]OCC1
product: OCC([CH2:1][C@@H:4]1OCC[C@H:3]1S)=[NH:2]
bonds: broken N2-H5; formed C1-C4, H5-C3
reaction energy: -27.1 ± 0.8 kcal/mol

reactant: C=C(CO)[NH2:1].S[C:2]1=[CH:3]OCC1
product: C=C(CO)[NH:1][C@@H:3]1OCC[C@H:2]1S
bonds: broken N1-H4; formed N1-C3, H4-C2
reaction energy: -18.7 ± 0.8 kcal/mol

---

reactant: N[NH:1][N:2]=O.O=CSC[SH:3]
product: N[NH2:1].O=CSC[S:3][N:2]=O
bonds: broken N1-N2, S3-H4; formed N1-H4, N2-S3
reaction energy: +7.9 ± 0.6 kcal/mol

reactant: N[NH:1]N=[O:2].SCS[CH:4]=[O:3]
product: N/[N:1]=N\[O:2][CH:4](SCS)[OH:3]
bonds: broken N1-H5; formed O2-C4, H5-O3
reaction energy: -12.4 ± 0.6 kcal/mol

reactant: N[NH:1][N:2]=O.O=[CH:3][S:4]CS
product: N[NH:1][CH:3]=O.O=[N:2][S:4]CS
bonds: broken N1-N2, C3-S4; formed N1-C3, N2-S4
reaction energy: -3.4 ± 0.6 kcal/mol